Calculated reaction energies (electronic energies, gas phase; relative to separate molecules; closed-shell steps only; machine-learned potential, ±0.8 kcal/mol)

Start: CS/C(Cl)=C\O.NC1CCCC1
- CS[C@@H](Cl)[C@@H](O)[C@H]1CCC[C@@H]1N: ΔE -24 kcal/mol